Isomers by computed energy, kcal/mol (electronic energies, gas phase; best shapes found; from a machine-learned potential)

| isomer | energy |
|---|---|
| C=C=C(C)CC=S | 0 |
| C=CSCC#CC | 3 ± 1 |
| CC1=C=CSC1C | 21 ± 2 |

| isomer | energy |
|---|---|
| C=CC(=P)N(C)C | 0 |
| C=C=C(P)N(C)C | 19 ± 1 |
| C=[C-]C(=P)[NH+](C)C | 52 ± 1 |